Loss of formaldehyde: 12 computed examples (gas phase, electronic energies; products apart; closed-shell steps only; from a machine-learned potential, ±2 kJ/mol)

(barrier, reaction energy; kJ/mol)
- CC(=S)C(=N)OCO → C=O.CC(=S)C(N)=O: 76, 21
- CC(C)(C=O)OCCl → C=C(C)OCCl.C=O: 340, 128
- CNC(CO)CC(C)(C)O → C=O.CNCCC(C)(C)O: 418, 95
- C=CC(N=C)OCO → C=CC(O)N=C.C=O: 204, 70
- C/C=N\C(=C=CO)OC → C=O.CCN=C=C=CO: 229, 67
- C/C=N\C(=C=CO)OC → C/C=N\C#CCO.C=O: 229, 76
- C#CC(C)(C)C(=O)CO → C#CC(C)(C)C=O.C=O: 448, 109
- CC(C)(C=O)OCCl → C=O.CC(C)(Cl)C=O: 274, 51
- C=C(CO)B(OC)C(C)C → C=CB(OC)C(C)C.C=O: 311, 86
- COC(O)(C=O)OCO → C=O.COC(O)(O)C=O: 235, 60
- CCC#CC(=O)OC → C=O.CCC=C=C=O: 244, 139
- S=C(Br)OCN1CO1 → C=O.N=COC(=S)Br: 257, -112